Hydrogen shift: 12 computed examples (gas phase, no zero-point energy; closed-shell steps only; from a machine-learned potential, ±0.6 kcal/mol)

(barrier; kcal/mol)
- CC(=O)[C@@]1(C)ON[C@H]2CN21 → CC(=O)[C@@]1(C)O[NH2+][C@H]2[CH-]N21: 73
- C=C1CNC(=C)N1C → C=C1[CH-]NC(=C)[NH+]1C: 89
- CC1=CC(=O)NCC1 → CC1=CC[NH2+]C([O-])=C1: 62
- C#CC1=C(C)NCN1 → C#C[C-]1[NH+]=CNC1C: 65
- C#CC1=C(C)NCN1 → C#CC1=C(C)[NH2+]C[N-]1: 63
- O=C=C1CC(O)CCN1 → O=[C-]C1=CC(O)CC[NH2+]1: 76
- CC1=NC(C)NCC1 → CC1=CC[NH2+]C(C)[N-]1: 62
- COC1C=C(F)C(F)=NN1 → CO[C-]1C=C(F)C(F)N=[NH+]1: 50
- C#CC1=C(C)NCN1 → C#C[C-]1[NH2+]CN=C1C: 58
- NCC1(CBr)COCN1 → NCC1(CBr)[CH-]OC[NH2+]1: 83
- C=C1CONC(=C)N1 → C=C1CO[N-]C(=C)[NH2+]1: 76
- CO[C@@H]1C[C@]12SC[SiH2]N2[SiH3] → CO[C-]1CC12SC[SiH2][NH+]2[SiH3]: 76